Isomers by computed energy, eV (electronic energies, gas phase; best shapes found; machine-learned potential)

| isomer | energy |
|---|---|
| N=CC=N | 0.00 |
| NC1C=N1 | 1.05 ± 0.01 |
| N=C[C]N | 1.47 ± 0.01 |
| N1[C@@H]2N[C@H]12 | 2.48 ± 0.01 |

| isomer | energy |
|---|---|
| CC(C)(C)CC#N | 0.00 |
| [C-]#[N+]CC(C)(C)C | 0.99 ± 0.02 |
| CC(C)(C)C1C=N1 | 1.97 ± 0.02 |

| isomer | energy |
|---|---|
| N=C1CCSC1 | 0.00 |
| CC1SCC1=N | 0.55 ± 0.02 |
| C=CC(=N)CS | 0.70 ± 0.02 |
| C=CC1(N)CS1 | 0.77 ± 0.02 |
| C=C=C(N)CS | 1.40 ± 0.02 |
| C/C=C(/[NH-])C=[SH+] | 2.82 ± 0.09 |

| isomer | energy |
|---|---|
| C/C(Cl)=C1/CC(=N)S1 | 0.00 |
| C/C(Cl)=C1\CC(=N)S1 | 0.01 ± 0.02 |
| CC1(Cl)C(=N)C=C1S | 0.46 ± 0.02 |
| CC1(Cl)C(=N)CC1=S | 0.55 ± 0.02 |
| CC1=C(NCl)CC1=S | 1.46 ± 0.02 |

| isomer | energy |
|---|---|
| CO[C@H]1CSN(C)[C@@]1(C)S | 0.00 |
| CO[C@H]1CSN(C)[C@H]1CS | 0.09 ± 0.03 |
| CN[C@@](C)(S)[C@H](C=S)OC | 0.15 ± 0.03 |
| COC1CS[NH+](C)C1(C)[S-] | 0.61 ± 0.03 |

| isomer | energy |
|---|---|
| C[C@H]1CCCC[C@@H]1C | 0.00 |
| C=C(C)C(C)CCC | 0.85 ± 0.01 |
| C=C(C)CCCCC | 0.91 ± 0.01 |